Computed reactions and their energies (gas phase, electronic energies; closed-shell steps only; from a machine-learned potential, ±0.5 kcal/mol)

CC[C:1]1([NH2:2])O[N:3]1C>>CC[C:1](O[NH:3]C)=[NH:2]
broken C1–N3, N2–H4; formed N3–H4
ΔE -10.1 kcal/mol

CCC1(N)[O:1][N:2]1[CH3:3]>>CCC(N)([OH:1])[N:2]=[CH2:3]
broken O1–N2, C3–H4; formed O1–H4
ΔE -41.6 kcal/mol

CC[C:1]1([NH2:2])N(C)[O:3]1>>CC[C:1](N(C)[OH:3])=[NH:2]
broken C1–O3, N2–H4; formed O3–H4
ΔE -11.2 kcal/mol